Loss of hydrogen fluoride: 15 computed examples (gas phase, no zero-point energy; reactants and products apart; closed-shell steps only)

(barrier, reaction energy; kcal/mol)
- FCC1C[SiH2]1 → C=C1C[SiH2]1.F: 65.8 ± 0.4, 20.4 ± 0.4
- C[C@@H](SN)[C@H](N)F → CC(C=N)SN.F: 46.1 ± 0.5, 18.0 ± 0.5
- FB(F)F.FCCBr → C=CBr.F.FB(F)F: 38.0 ± 0.6, 14.3 ± 0.6
- CC1(F)C=CNCC1 → CC1=C=CNCC1.F: 58.6 ± 0.6, 56.5 ± 0.6
- C#CC(C)(F)C1CC1 → C#CC(=C)C1CC1.F: 58.4 ± 0.6, 12.9 ± 0.6
- C[C@@H]1SSC[C@]1(C)F → C=C1CSSC1C.F: 60.8 ± 0.6, 17.1 ± 0.6
- CC(C)/C(O)=C(/C#CF)CF → C=C(C#CF)C(O)=C(C)C.F: 58.2 ± 0.8, 15.5 ± 0.8
- C[C@@H]1CC[C@](F)(CBr)C1 → CC1CC=C(CBr)C1.F: 55.4 ± 0.6, 14.0 ± 0.6
- O=C1CON1C(O)F → F.O=CN1OCC1=O: 38.4 ± 0.6, 5.7 ± 0.6
- [O-]/C(F)=C1\[NH2+]C1(F)Br → F.O=C(F)C1=C(Br)N1: 37.5 ± 0.6, 19.5 ± 0.6
- C[C@@H]1C[SiH2][C@H](F)[C@H]1C=O → CC1C[SiH2]C=C1C=O.F: 50.6 ± 0.6, 3.4 ± 0.7
- CNC/C(F)=C/Cl → CNC=C=CCl.F: 80.9 ± 0.5, 21.0 ± 0.5
- FCC1C[SiH2]1 → C1[C@@H]2[SiH2][C@@H]12.F: 71.2 ± 0.4, 21.8 ± 0.4
- C=C(F)C(C)CS → C#CC(C)CS.F: 74.7 ± 0.5, 27.4 ± 0.5
- CCOC(F)C(C)(C)CF → C[C@@H]1CC(C)(C)[C@@H](F)O1.F: 88.8 ± 0.7, -7.4 ± 0.7